Calculated reactions, lowest barriers found (gas phase, no zero-point energy; relative to separate molecules)

Start: C#[N+][O-].C=C(C)C1=CC(=O)NC1=O

| product | barrier (eV) | reaction energy (eV) | kind |
|---|---|---|---|
| CC1(C2=CC(=O)NC2=O)CC=NO1 | 0.66 ± 0.04 | -1.93 ± 0.04 | [3+2] cycloaddition |
| C=C(C)/C1=C/C(=O)N/C=N\OC1=O | 1.35 ± 0.04 | -0.51 ± 0.04 |  |
| C#[N+]OC1C(=O)NC([O-])=C1C(=C)C | 1.78 ± 0.10 | 1.66 ± 0.10 | addition |